Lowest calculated barriers found (gas phase, no zero-point energy; reactants and products apart; closed-shell steps only)

Reactions of C=C(OC)C([SiH3])OC

| product | reaction energy (kJ/mol) | barrier (kJ/mol) |
|---|---|---|
| C=O.CO/C(C)=C\[SiH3] | +23 ± 2 | 205 ± 2 |
| CO/C=C(\C[SiH3])OC | -8 ± 2 | 217 ± 2 |
| C=C=COC.CO[SiH3] | +35 ± 2 | 224 ± 2 |
| [CH2-]/[O+]=C(\C)C([SiH3])OC | +192 ± 2 | 258 ± 2 |
| CO[C@H]1C[SiH2][C@H]1OC | +2 ± 2 | 304 ± 2 |
| CCC(=O)C([SiH3])OC | -89 ± 2 | 312 ± 2 |
| C=C=C([SiH3])OC.CO | +119 ± 2 | 323 ± 2 |
| C=CC(OC)[SiH2]OC | -130 ± 2 | 343 ± 2 |

Reactions of BC.CC(C)(C)CCCl

| product | reaction energy (kJ/mol) | barrier (kJ/mol) |
|---|---|---|
| CBCC(C)(C)CCCl.[H][H] | +10 ± 3 | 133 ± 3 |
| BCC(C)(C)CCCl.C | 0 ± 3 | 137 ± 3 |
| BC(CCl)C(C)(C)C.C | +6 ± 3 | 150 ± 3 |
| CBCl.CCC(C)(C)C | -164 ± 3 | 192 ± 3 |

Reactions of CN(O)S/C=[NH+]/[BH2-]C1NN1C#N

| product | reaction energy (kJ/mol) | barrier (kJ/mol) |
|---|---|---|
| CN=O.N#CN1NC1[BH2-][NH2+]C=S | +98 ± 4 | 230 ± 4 |
| CN=O.N#CN1NC1[BH2-]/[NH+]=C/S | +90 ± 4 | 258 ± 9 |
| C=NS/C=[NH+]/[BH2-]C1NN1C#N.O | -71 ± 4 | 272 ± 9 |

Reactions of C#CC(O)C(C)C

| product | reaction energy (kJ/mol) | barrier (kJ/mol) |
|---|---|---|
| C=C=CO.C=CC | +105 ± 1 | 245 ± 1 |
| C#CC=C(C)C.O | +23 ± 1 | 301 ± 1 |
| C=C1OC1C(C)C | +7 ± 1 | 324 ± 1 |
| C#CC=O.CCC | +75 ± 1 | 389 ± 1 |
| C#C.CC(C)=CO | +95 ± 1 | 397 ± 1 |